Hydrogen shift, calculated (gas phase, no zero-point energy; closed-shell steps only)

(reaction energy, barrier; kJ/mol)
C=C(c1ccc(N)cc1)C1CO1 | C=C(C1=CCC(=N)C=C1)C1CO1 | 114 ± 4 | 339 ± 4
C=C1N[C@H](CF)C(=O)[C@@H]1C | C=C1[NH2+]C(CF)C([O-])=C1C | 110 ± 3 | 260 ± 3
C[Si@H]1CO[C@@H](F)N(CO)O1 | C[Si-]1COC(F)[NH+](CO)O1 | 234 ± 3 | 265 ± 3
FC#CB1CCCO1 | FC#C[BH-]1CCC=[O+]1 | 160 ± 2 | 286 ± 2
CN1COCC1N | C[NH+]1CO[CH-]C1N | 275 ± 2 | 331 ± 2
CC1=CNCCC1F | CC1=C[NH2+]C[CH-]C1F | 285 ± 2 | 303 ± 2
CCC1(C(C)C)SPCN1C | CCC1(C(C)C)S[P-]C[NH+]1C | 146 ± 3 | 197 ± 3
C=C1NC/C1=C/N | C=C1[N-]CC1C=[NH2+] | 216 ± 9 | 360 ± 2
Cn1[nH]onc(N)[nH]1 | CN1[N-]C(N)=NO[NH2+]1 | 156 ± 2 | 235 ± 2
FCC1(S)C=CNN1 | FCC1(S)CC=[NH+][N-]1 | 37 ± 2 | 231 ± 2
CC1=CO/C(=C/O)P1 | CC1=C[OH+]/C(=C/O)[P-]1 | 243 ± 2 | 281 ± 2
CCOC1=CNC(Cl)C1 | CCOC1C=[NH+][C-](Cl)C1 | 150 ± 3 | 273 ± 3